Computed reactions and their energies (gas phase, no zero-point energy; reactants and products apart; closed-shell steps only; machine-learned potential)

product, reaction energy (kcal/mol)

From CO[C@@](C)(S)C1=CCC[C@H]1C
CC(=S)C1=CCCC1C.CO	8.7 ± 0.8
C.COC(=S)C1=CCCC1C	0.2 ± 0.8

From C[C@@]1(N)C[C@@H]1NN
CC(=N)C(C)NN	-16.5 ± 0.5
C[C@@]1([NH3+])[CH-][C@@H]1NN	60.4 ± 0.5

From C=C(CO)CF.N=NC(=O)C=O
O=CC1=NNC(CO)(CF)CO1	-43.2 ± 0.8

From CN(C)C1=C(O)CCS1
C[NH+](C)C1=C([O-])CCS1	19.1 ± 0.6
C/C=C(/O)C(=S)N(C)C	-1.5 ± 0.6
CCSC(=C=O)N(C)C	18.4 ± 0.6

From C[C@@]1(F)C[C@@H]1N
CC(C)(F)C=N	-17.2 ± 0.4
C/C(N)=C(\C)F	-15.4 ± 0.4

From CC#CC(CN)/C(C)=N/C
C=N.CC=C=C/C(C)=N/C	22.1 ± 0.7
C/N=C(\C)C1C=C(C)NC1	-26.7 ± 0.7

From C=CN(S)C=C.C=COCNO
C=CN(C=C)SC(C)OCNO	-25.9 ± 0.8
C=COCN(O)C(C)N(S)C=C	-19.2 ± 0.8

From CC[C@@H]1S[C@@H](S)[C@H]1C
CC[C@H](S)[C@H](C)C=S	5.7 ± 0.6
C/C=C\S.CCC=S	26.9 ± 0.6
C/C=C/C(C)C(S)S	6.2 ± 0.6
CCC(CC)SC=S	-0.4 ± 0.6

From CC(C)C(C)OCC1CC1
C=CC(C)C.OCC1CC1	17.9 ± 0.4
C=C(C)COC(C)C(C)C	-8.2 ± 0.4
C=CCCOC(C)C(C)C	-5.6 ± 0.4
C/C=C/COC(C)C(C)C	-7.4 ± 0.4
CC/C=C/OC(C)C(C)C	-10.5 ± 0.4

From F[C@@]1(Cl)[C@@H]2CN21.N=C/C(O)=C/N
NC/C(O)=C\N[C@@]12CN1[C@]2(F)Cl	-3.7 ± 0.8

From CCC(=S)CC(C)=C=O
CCC1C=C(C)C(=O)S1	-35.6 ± 0.6
CC/C(S)=C\C(C)=C=O	1.1 ± 0.6
C=C(S)CC.C=C=C=O	43.9 ± 0.6

From N/C=C(Br)\C=C\OCO
N=C/C(Br)=C\COCO	3.1 ± 0.6
N[C@@H]1C(Br)=C[C@@H]1OCO	6.5 ± 0.6
C=O.N/C=C(Br)\C=C\O	14.6 ± 0.6